Calculated reactions, lowest barriers found (gas phase, electronic energies; relative to separate molecules; from a machine-learned potential, ±0.7 kcal/mol)

product, barrier, reaction energy (kcal/mol)

**C=CNP.NC1C=CCO1**
N[C@@H]1C[C@@H](C/C=N/P)CO1	31.6	-22.7  (addition)
N[C@@H]1OCC[C@H]1C/C=N/P	31.8	-22.5  (addition)
N[C@@H]1OC=C[C@H]1CCNP	41.1	-22.8  (addition)